Calculated reaction path (gas phase, electronic energies; ±3 kJ/mol)

NC#C/N=N/C(=O)C1NCS1 → NC#C/N=N/C(=O)/C=[NH+]/C[S-] (ring opening)

17
reactant, positions in Å
N 1.90 -2.94 2.93
C 1.48 -2.40 1.80
C 1.08 -1.85 0.79
N 0.78 -1.39 -0.42
N -0.09 -0.46 -0.47
C -0.35 -0.10 -1.85
O -0.31 -0.87 -2.77
C -0.78 1.34 -1.99
N -0.32 2.28 -0.97
C -1.51 2.28 -0.11
S -2.52 1.52 -1.43
H 1.38 -2.79 3.77
H 2.50 -3.74 2.90
H -0.61 1.66 -3.02
H 0.51 1.95 -0.49
H -1.84 3.28 0.17
H -1.43 1.63 0.76

17
transition state, 121 kJ/mol above the reactant
N 2.79 -3.43 2.18
C 2.22 -2.70 1.24
C 1.69 -1.99 0.41
N 1.19 -1.36 -0.63
N 0.39 -0.39 -0.40
C -0.08 0.18 -1.64
O 0.12 -0.26 -2.75
C -0.88 1.39 -1.39
N -0.99 1.92 -0.19
C -2.28 2.60 -0.11
S -3.47 1.31 -0.56
H 2.54 -3.30 3.14
H 3.36 -4.22 1.94
H -1.25 1.94 -2.25
H -0.76 1.29 0.57
H -2.27 3.42 -0.84
H -2.47 3.01 0.88

17
product, 67 kJ/mol relative to the reactant
N 2.36 -3.67 2.15
C 2.00 -2.82 1.21
C 1.65 -2.01 0.38
N 1.36 -1.25 -0.65
N 0.56 -0.28 -0.46
C 0.33 0.44 -1.68
O 0.88 0.27 -2.74
C -0.67 1.50 -1.49
N -1.19 1.73 -0.32
C -2.34 2.59 -0.06
S -3.54 1.32 0.29
H 1.99 -3.59 3.08
H 2.98 -4.43 1.95
H -1.00 2.08 -2.34
H -0.91 1.12 0.44
H -2.53 3.19 -0.95
H -2.11 3.23 0.79

Bond lengths, start to saddle to product (Å; atoms in order): C8–S11 1.84, 2.72, 3.38


O=C1C(CO)=NCC1O → O=C1[C@H](O)CN[C@]12CO2

16
reactant, positions in Å
O 0.66 2.00 -0.65
C 0.51 0.83 -0.39
C -0.33 0.22 0.68
C -0.97 0.97 1.80
O -1.71 0.12 2.64
N -0.51 -1.04 0.51
C 0.19 -1.49 -0.71
C 1.09 -0.35 -1.16
O 1.08 -0.14 -2.54
H -1.62 1.74 1.37
H -0.19 1.48 2.37
H -1.66 -0.76 2.26
H 0.72 -2.41 -0.49
H -0.55 -1.70 -1.48
H 2.11 -0.51 -0.78
H 1.30 0.79 -2.69

16
transition state, 222 kJ/mol above the reactant
O 0.93 1.97 -0.61
C 0.58 0.85 -0.33
C -0.47 0.45 0.67
C -1.02 1.13 1.90
O -0.83 0.17 2.83
N -0.75 -0.79 0.42
C -0.03 -1.44 -0.67
C 1.05 -0.43 -1.01
O 1.20 -0.28 -2.40
H -2.07 1.44 1.70
H -0.44 2.06 2.03
H -1.31 -1.26 1.13
H 0.35 -2.40 -0.33
H -0.69 -1.59 -1.52
H 1.99 -0.72 -0.53
H 1.63 0.57 -2.55

16
product, 88 kJ/mol relative to the reactant
O 1.30 1.81 -0.16
C 0.73 0.75 -0.09
C -0.47 0.42 0.75
C -1.11 1.34 1.67
O -0.19 0.34 2.17
N -1.08 -0.64 0.06
C -0.02 -1.49 -0.52
C 1.07 -0.50 -0.90
O 1.03 -0.21 -2.28
H -2.15 1.17 1.93
H -0.75 2.36 1.73
H -1.78 -1.14 0.59
H 0.36 -2.21 0.20
H -0.39 -2.00 -1.40
H 2.06 -0.86 -0.60
H 1.52 0.60 -2.42

Bond lengths, start to saddle to product (Å; atoms in order): O5–H12 0.96, 2.27, 2.69; C3–O5 2.40, 2.21, 1.45; N6–H12 2.12, 1.02, 1.01